Computed reactions and their energies (gas phase, electronic energies; reactants and products apart; closed-shell steps only; from a machine-learned potential)

{"reactant": "C=C=C(NC)C(C)N", "reactions_kcal_mol": [{"product": "C=C=CNC.CC=N", "reaction_energy": 22.9, "error": 0.6}]}

{"reactant": "CO/C(O)=C(\\C)C=C=O", "reactions_kcal_mol": [{"product": "COC(=O)C1(C)CC1=O", "reaction_energy": -7.0, "error": 0.4}, {"product": "COC(=O)C1(C)C=C1O", "reaction_energy": 14.6, "error": 0.4}, {"product": "CC(=C=O)C=C=O.CO", "reaction_energy": 19.1, "error": 0.4, "type": "loss of methanol"}, {"product": "COc1oc(O)cc1C", "reaction_energy": -12.5, "error": 0.4}]}

{"reactant": "C=CPC(C)Cl.OC(O)(O)S", "reactions_kcal_mol": [{"product": "C[C@H](Cl)P[C@H](C)OC(O)(O)S", "reaction_energy": -13.3, "error": 0.8, "type": "addition"}]}

{"reactant": "CNP1NN1.S=C1C=NC2=CC2=N1", "reactions_kcal_mol": [{"product": "CN(P1NN1)C12C=C1N=CC(=S)N2", "reaction_energy": -37.3, "error": 0.9, "type": "addition"}]}

{"reactant": "C[C@H]1C(=N)C[C@@]1(C)F", "reactions_kcal_mol": [{"product": "C/C=C(/C)F.C=C=N", "reaction_energy": 29.4, "error": 0.6, "type": "retro-[2+2] cycloaddition"}, {"product": "C=C1CC(=N)C1C.F", "reaction_energy": 19.6, "error": 0.6, "type": "loss of hydrogen fluoride"}, {"product": "C=C(N)/C(C)=C(\\C)F", "reaction_energy": -0.6, "error": 0.6}, {"product": "CC(C#N)C(C)(C)F", "reaction_energy": -22.4, "error": 0.6}, {"product": "CC1=C(N)CC1(C)F", "reaction_energy": 0.5, "error": 0.6, "type": "[1,3] hydrogen shift"}]}

{"reactant": "COC(F)C=C=C=S", "reactions_kcal_mol": [{"product": "C/[O+]=C/C=C=C(F)[S-]", "reaction_energy": 27.1, "error": 0.6, "type": "[1,4] shift of a group"}, {"product": "CO/C(F)=C/C#CS", "reaction_energy": 1.5, "error": 0.6, "type": "[1,5] hydrogen shift"}, {"product": "FC1C=C(C=S)CO1", "reaction_energy": -35.8, "error": 0.6}, {"product": "COC=C=C=C=S.F", "reaction_energy": 22.3, "error": 0.6, "type": "loss of hydrogen fluoride"}]}